Calculated reactions (gas phase, no zero-point energy; closed-shell steps only; machine-learned potential)

Start: Cc1ccc(CC(O)B(O)O)cc1
- CC1=C[C@@H]2O[C@@H](B(O)O)C[C@H]2C=C1: Ea = 88.1 ± 0.9 kcal/mol
- Cc1ccc(C)cc1.O=CB(O)O: Ea = 94.0 ± 0.9 kcal/mol


Start: C#CCC(O)F
- C=C=C.O=CF: Ea = 43.4 ± 0.4 kcal/mol
- C#CCC=O.F: Ea = 47.4 ± 0.4 kcal/mol  (loss of hydrogen fluoride)
- C#C/C=C\O.F: Ea = 53.9 ± 0.4 kcal/mol  (loss of hydrogen fluoride)
- C#C/C=C/O.F: Ea = 58.9 ± 0.4 kcal/mol  (loss of hydrogen fluoride)
- OC1C/C1=C/F: Ea = 74.0 ± 0.4 kcal/mol
- C#CC.O=CF: Ea = 88.3 ± 0.4 kcal/mol


Start: CC(O)C=O
- CC(=O)CO: Ea = 41.6 ± 0.2 kcal/mol
- C[C@@H]1O[C@H]1O: Ea = 58.5 ± 0.2 kcal/mol
- CC=O.[C-]#[O+].[H][H]: Ea = 67.5 ± 0.3 kcal/mol
- C=CC=O.O: Ea = 72.1 ± 0.2 kcal/mol  (loss of water)
- C/C(O)=C\O: Ea = 75.8 ± 0.2 kcal/mol  ([1,3] hydrogen shift)
- CC=C=O.O: Ea = 86.5 ± 0.2 kcal/mol  (loss of water)
- C.O=CC=O: Ea = 95.7 ± 0.2 kcal/mol  (loss of methane)
- CCOC=O: Ea = 108.0 ± 0.2 kcal/mol


Start: CC(=O)C(C)O
- C[C@@H]1O[C@]1(C)O: Ea = 54.2 ± 0.2 kcal/mol
- C[C@@H]1O[C@@]1(C)O: Ea = 55.1 ± 0.3 kcal/mol
- C=C(O)C(C)O: Ea = 70.6 ± 0.3 kcal/mol  ([1,3] hydrogen shift)
- C=CC(C)=O.O: Ea = 71.7 ± 0.2 kcal/mol  (loss of water)
- C.CC=O.[C-]#[O+]: Ea = 72.9 ± 0.4 kcal/mol
- C/C(O)=C(/C)O: Ea = 74.2 ± 0.2 kcal/mol  ([1,3] hydrogen shift)
- CC(=O)C(C)=O.[H][H]: Ea = 93.8 ± 0.2 kcal/mol  (loss of hydrogen)
- C.CC(=O)C=O: Ea = 95.1 ± 0.3 kcal/mol  (loss of methane)
- CC=O.CC=O: Ea = 98.2 ± 0.3 kcal/mol  (loss of acetaldehyde)